Loss of hydrogen bromide, calculated (electronic energies, gas phase; products apart; closed-shell steps only; machine-learned potential)

barrier, reaction energy in eV
- COCC(Br)C=O → Br.CO/C=C/C=O: 2.52 ± 0.02, 0.38 ± 0.02
- S=C(Br)C1NN1S → Br.S=C1SN2NC12: 2.02 ± 0.02, 0.43 ± 0.02
- C/C(F)=C1/CCOCC1Br → Br.C/C(F)=C1\C=COCC1: 1.95 ± 0.03, 0.54 ± 0.03
- C[C@H]1C[C@@]1(Br)[C@H]1CO1 → Br.C[C@H]1C=C1[C@H]1CO1: 2.99 ± 0.02, 1.95 ± 0.02
- C=C(NC)/C(C)=N/C(O)(O)Br → Br.C=C(NC)/C(C)=N/C(=O)O: 0.40 ± 0.03, -0.32 ± 0.03
- C/C(F)=C1/CCOCC1Br → Br.C=C(F)C1=CCOCC1: 1.52 ± 0.03, 0.84 ± 0.03
- CCC([SiH3])C(Br)=C=O → Br.CCC([SiH3])=C=C=O: 2.73 ± 0.09, 1.10 ± 0.03
- OCC(O)(O)C(O)CBr → Br.O=CCC(O)(O)CO: 2.79 ± 0.03, 0.41 ± 0.03
- C#CSCC1(Br)OCCO1 → Br.C#CSC=C1OCCO1: 1.13 ± 0.03, 0.97 ± 0.03
- C=C=C1SC1(C)Br → Br.C=C=C1SC1=C: 2.22 ± 0.02, 1.14 ± 0.02
- CCC(C)(Br)OC → Br.C=C(CC)OC: 1.35 ± 0.02, 0.91 ± 0.02
- CCC(C)(Br)OC → Br.C/C=C(\C)OC: 1.24 ± 0.02, 0.96 ± 0.02